Calculated relative energies of isomers, kJ/mol (gas phase, electronic energies; best shapes found; ±2 kJ/mol)

C=CC1=NN=C(O)C1 < O=C1CC2=CCN2N1 < CC1=CCN1N=C=O < OC1=NN2CC=C2C1 < N=C(O)CC1=CC=N1
0, 98, 122, 138, 174

---

NC1=NCCO1 < N=C1NCCO1 < N#CNCCO < N=C=NCCO
0, 10, 65, 83

---

O=CC(O)C(=O)F < OC1C=C(F)OO1 < O[C@H]1[C@H]2OO[C@@]12F
0, 312, 491

---

CC1=C(C(F)=C=CCl)C1Cl < C[C@H]1/C(=C(\F)C#CCl)[C@@H]1Cl < FC(=C=CCl)[C@@]12C[C@@H]1[C@H]2Cl < CC1C(Cl)=C1C(F)=C=CCl < CC1C=C1C(F)=C=C(Cl)Cl
0, 1, 12, 39, 50